Computed reactions, easiest found (electronic energies, gas phase; products apart; closed-shell steps only; from a machine-learned potential)

CC(S)C1=NSCN1
  CC(S)C1=N[SH+]C[N-]1   activation energy 235 ± 2 kJ/mol, reaction energy +131 ± 2 kJ/mol  (hydrogen shift)
  C/C(S)=C1/NCSN1   activation energy 296 ± 2 kJ/mol, reaction energy +63 ± 2 kJ/mol  ([1,3] hydrogen shift)


CC/C(N)=C\C(C)Cl
  C/C=C(N)/C=C/C.Cl   activation energy 86 ± 2 kJ/mol, reaction energy +66 ± 2 kJ/mol  (loss of hydrogen chloride)
  C/C=C/C(N)(Cl)CC   activation energy 91 ± 2 kJ/mol, reaction energy +5 ± 2 kJ/mol  ([1,3] shift of a group)
  C=C/C=C(/N)CC.Cl   activation energy 127 ± 2 kJ/mol, reaction energy +71 ± 2 kJ/mol  (loss of hydrogen chloride)
  CCC(=N)CC(C)Cl   activation energy 254 ± 2 kJ/mol, reaction energy -16 ± 2 kJ/mol  ([1,3] hydrogen shift)
  C.C=C(N)/C=C(/C)Cl   activation energy 351 ± 9 kJ/mol, reaction energy +80 ± 2 kJ/mol  (loss of methane)


C=C(C)C(C)(C)C(=C)CN
  C=C1CC(C)(CN)C1(C)C   activation energy 263 ± 9 kJ/mol, reaction energy +7 ± 3 kJ/mol
  C=C1CNCC(C)C1(C)C   activation energy 265 ± 3 kJ/mol, reaction energy -61 ± 3 kJ/mol
  C#CCN.CC(C)=C(C)C   activation energy 302 ± 3 kJ/mol, reaction energy +148 ± 3 kJ/mol


CC(=C=CBr)OCC(C)CO
  CC#CCBr.CC(C=O)CO   activation energy 227 ± 3 kJ/mol, reaction energy +30 ± 3 kJ/mol
  C=C(C)COC(C)=C=CBr.O   activation energy 303 ± 3 kJ/mol, reaction energy +50 ± 3 kJ/mol  (loss of water)
  C=O.CCCOC(C)=C=CBr   activation energy 398 ± 3 kJ/mol, reaction energy +85 ± 3 kJ/mol  (loss of formaldehyde)


C[C@]1([SiH3])CO[C@@H]1[SiH3]
  CC1([SiH3])CO[SiH2]C1   activation energy 190 ± 2 kJ/mol, reaction energy -254 ± 2 kJ/mol
  C/C(=C/[SiH3])CO[SiH3]   activation energy 196 ± 2 kJ/mol, reaction energy -168 ± 2 kJ/mol
  C/C([SiH3])=C\[SiH3].C=O   activation energy 221 ± 2 kJ/mol, reaction energy +15 ± 2 kJ/mol  (retro-[2+2] cycloaddition)
  C=C(C)C([SiH3])O[SiH3]   activation energy 228 ± 2 kJ/mol, reaction energy -152 ± 2 kJ/mol
  CC([SiH3])(C=[SiH2])CO   activation energy 243 ± 2 kJ/mol, reaction energy +14 ± 2 kJ/mol
  C=C(C)[SiH3].O=C[SiH3]   activation energy 259 ± 2 kJ/mol, reaction energy +31 ± 2 kJ/mol  (retro-[2+2] cycloaddition)
  C[C@@]1(CO)[SiH2][C@H]1[SiH3]   activation energy 310 ± 9 kJ/mol, reaction energy -48 ± 2 kJ/mol
  C[C@@]1([C@H](O)[SiH3])C[SiH2]1   activation energy 330 ± 9 kJ/mol, reaction energy -14 ± 2 kJ/mol


C[C@H](N)[C@](C)(N)[C@H](C)O
  C=C[C@@](C)(N)[C@H](C)N.O   activation energy 320 ± 3 kJ/mol, reaction energy +61 ± 3 kJ/mol  (loss of water)
  C.C[C@H](N)C(=N)[C@H](C)O   activation energy 361 ± 9 kJ/mol, reaction energy +44 ± 3 kJ/mol  (loss of methane)
  C=CO.C[C-]([NH3+])C(C)N   activation energy 382 ± 3 kJ/mol, reaction energy +334 ± 3 kJ/mol
  CC=O.C[C@H](N)[C@H](C)N   activation energy 383 ± 3 kJ/mol, reaction energy +58 ± 3 kJ/mol  (loss of acetaldehyde)
  C.C[C@H](N)[C@](C)(N)C=O   activation energy 384 ± 3 kJ/mol, reaction energy +44 ± 3 kJ/mol  (loss of methane)